Computed reactant, transition state and product (gas phase, electronic energies; from a machine-learned potential, ±0.4 kcal/mol)

CCOCCN → C=C.NCCO (loss of ethylene)

Reactant (Å):
C 0.34 -0.40 0.20
O -0.20 0.86 0.52
C 0.03 1.83 -0.48
C 0.12 -1.32 1.38
N 0.61 -2.66 1.04
C -0.85 1.66 -1.70
H -0.14 -0.82 -0.69
H 1.42 -0.32 -0.01
H 1.09 1.82 -0.77
H -0.17 2.79 -0.01
H 0.68 -0.95 2.23
H -0.94 -1.29 1.65
H -0.01 -3.09 0.37
H 0.61 -3.25 1.85
H -0.65 0.72 -2.21
H -1.90 1.67 -1.41
H -0.67 2.47 -2.41

Transition state (Å), 69.9 kcal/mol above it:
C 0.49 -0.42 0.31
O -0.09 0.88 0.36
C 0.39 1.95 -1.04
C -0.20 -1.33 1.31
N 0.39 -2.66 1.22
C -0.86 1.86 -1.69
H 0.39 -0.83 -0.70
H 1.55 -0.35 0.55
H 1.24 1.39 -1.39
H 0.63 2.82 -0.44
H -0.03 -0.94 2.31
H -1.28 -1.30 1.13
H 0.08 -3.13 0.38
H 0.09 -3.24 1.99
H -0.92 1.26 -2.59
H -0.96 1.05 -0.49
H -1.53 2.70 -1.64

Product (Å), at +15.1 kcal/mol:
C 0.07 -0.65 0.55
O -0.58 0.60 0.72
C 0.90 2.55 -1.78
C -0.49 -1.60 1.57
N 0.13 -2.91 1.41
C -0.35 2.25 -2.15
H -0.11 -1.04 -0.46
H 1.15 -0.56 0.69
H 1.74 1.94 -2.08
H 1.11 3.42 -1.16
H -0.25 -1.23 2.57
H -1.58 -1.61 1.48
H -0.23 -3.37 0.58
H -0.09 -3.51 2.19
H -0.56 1.39 -2.76
H -0.27 1.20 0.04
H -1.19 2.86 -1.85

Bond lengths, start to saddle to product (Å; atoms in order): O2–C3 1.42, 1.82, 3.50; C6–H16 1.09, 1.45, 2.43; O2–H16 2.70, 1.23, 0.96